Calculated reactions (electronic energies, gas phase; closed-shell steps only; from a machine-learned potential, ±0.02 eV)

{"reactant": "CCC1=C(C)[C@H](C)[C@@H](O)CO1", "reactions_ev": [{"product": "C/C=C(\\C)C(=O)CC.C=CO", "barrier": 2.45, "type": "retro-[4+2] cycloaddition"}, {"product": "CCC1=C(C)C(C)C=CO1.O", "barrier": 3.31, "type": "loss of water"}, {"product": "CC[C@H]1OC[C@@H]2O[C@@]1(C)[C@@H]2C", "barrier": 3.52}, {"product": "CC/C(OC)=C(\\C)C(C)C=O", "barrier": 4.1}, {"product": "CC/C=C(\\C)[C@H](C)[C@@H](O)C=O", "barrier": 4.44}]}